Calculated reaction energies (gas phase, electronic energies; relative to separate molecules; ±3 kJ/mol)

CC(N)C#CBr.NC1=C(F)[SiH2]1

| product | reaction energy (kJ/mol) | kind |
|---|---|---|
| C[C@@H](N)/C(=C\Br)[Si@@H]1C(N)=C1F | -233 | addition |
| CC(N)=C=C(Br)[C@@]1(F)[SiH2][C@@H]1N | -131 | addition |
| CC(N)=C=C(Br)[C@@]1(N)[SiH2][C@@H]1F | -136 | addition |
| C[C@@H](N)/C(=C/Br)[Si@@H]1C(N)=C1F | -223 | addition |
| C[C@@H](N)/C=C(\Br)[C@@]1(F)[SiH2]C1=N | -130 | addition |